Computed barriers and reaction energies (electronic energies, gas phase; products apart)

CO[CH:1]([CH3:2])[CH2:3]C=[S:4] → C(=[CH2:3])[SH:4].CO[CH:1]=[CH2:2] (fragmentation): broken C1–C3, C2–H5; formed S4–H5; energy change 24.1 ± 0.5 kcal/mol, barrier 45.3 ± 0.5 kcal/mol

C[O:1][CH:2](C)[CH2:3]C=S → C/[CH:2]=[CH:3]/C=S.C[OH:1] (loss of methanol): broken O1–C2, C3–H4; formed O1–H4; energy change 11.2 ± 0.5 kcal/mol, barrier 49.6 ± 0.5 kcal/mol

CC(C[CH:2]=[S:3])O[CH3:1] → C[C@@H]1C[C@@H:2]([SH:3])[CH2:1]O1 (rearrangement): broken C1–H4; formed C1–C2, S3–H4; energy change -18.4 ± 0.5 kcal/mol, barrier 59.4 ± 0.5 kcal/mol

COC(C)[CH2:1]C=[S:2] → COC(C)/[CH:1]=C/[SH:2] ([1,3] hydrogen shift): broken C1–H3; formed S2–H3; energy change 0.1 ± 0.5 kcal/mol, barrier 59.6 ± 0.5 kcal/mol

C[O:1][CH:2](CC=S)[CH3:3] → C[OH:1].S=CC[CH:2]=[CH2:3] (loss of methanol): broken O1–C2, C3–H4; formed O1–H4; energy change 19.6 ± 0.5 kcal/mol, barrier 70.3 ± 0.5 kcal/mol

C[CH:3](CC=S)[O:2][CH3:1] → C[C:3](CC=S)=[O:2].[CH4:1] (loss of methane): broken C1–O2, C3–H4; formed C1–H4; energy change -4.7 ± 0.5 kcal/mol, barrier 91.3 ± 2.1 kcal/mol


NNC(C(Br)=[CH2:1])=[C:2]=O → NNC1=C(Br)[CH2:1][C:2]1=O (ring closure (ring of 4)): formed C1–C2; energy change -10.6 ± 0.6 kcal/mol, barrier 20.4 ± 0.6 kcal/mol

C=C(Br)C(=[C:1]=O)[NH:2][NH2:3] → C=C(Br)C([C:1](=O)[NH2:3])=[NH:2] ([1,3] shift of a group): broken N2–N3; formed C1–N3; energy change -56.3 ± 0.6 kcal/mol, barrier 35.4 ± 0.6 kcal/mol

C=C(Br)[C:1](=C=[O:2])[NH:3][NH2:4] → C=C(Br)[C:1]#C[OH:2].[NH:3]=[NH:4] (fragmentation): broken C1–N3, N4–H5; formed O2–H5; energy change 43.9 ± 0.6 kcal/mol, barrier 48.6 ± 0.6 kcal/mol

C=C(Br)C(=[C:1]=O)[NH:2]N → C=C(Br)/C([CH:1]=O)=[N:2]\N ([1,3] hydrogen shift): broken N2–H3; formed C1–H3; energy change -18.3 ± 0.6 kcal/mol, barrier 53.9 ± 0.6 kcal/mol

O=[C:2]=C(N[NH2:3])C(Br)=[CH2:1] → O=[C:2]1/C(=C(\Br)[CH3:1])N[NH:3]1 (rearrangement): broken N3–H4; formed C1–H4, C2–N3; energy change -17.5 ± 0.6 kcal/mol, barrier 65.6 ± 0.6 kcal/mol

C=C(Br)C(N[NH2:3])=[C:1]=[O:2] → C=C(Br)C1=[C:1]([OH:2])[NH:3]N1 (rearrangement): broken N3–H4; formed C1–N3, O2–H4; energy change 4.7 ± 0.6 kcal/mol, barrier 67.0 ± 0.6 kcal/mol


C#C/[CH:1]=[O+]/[B-:2](F)(F)[F:3] → C#C[CH:1](O[B:2](F)F)[F:3] ([1,3] shift of a group): broken B2–F3; formed C1–F3; energy change 5.6 ± 0.6 kcal/mol, barrier 29.2 ± 0.6 kcal/mol

C#[C:3]/[CH:1]=[O+:2]/[B-:4](F)(F)F → C#[CH:3].F[B:4](F)F.[C-:1]#[O+:2] (fragmentation): broken C1–C3, C1–H5, O2–B4; formed C3–H5; energy change 6.8 ± 0.6 kcal/mol, barrier 86.6 ± 0.6 kcal/mol